Calculated reactions (gas phase, no zero-point energy; relative to separate molecules; closed-shell steps only; ±3 kJ/mol)

From C/C=C(/OC(C)C)C(C)=S

| product | barrier (kJ/mol) | kind |
|---|---|---|
| C=CC.CCC(=O)C(C)=S | 190 | loss of propene |
| C/C(S)=C1\O[C@@H](C)C[C@H]1C | 318 |  |


From C[C@@]1([C@H](O)CCl)C[SiH2]1

| product | barrier (kJ/mol) | kind |
|---|---|---|
| C/C(=C/CCl)C[SiH2]O | 123 |  |
| C=C(O)C1(C)C[SiH2]1.Cl | 261 | loss of hydrogen chloride |
| CC1(/C=C/Cl)C[SiH2]1.O | 298 | loss of water |


From C#C/C(=C/C)C(F)=C=S

| product | barrier (kJ/mol) | kind |
|---|---|---|
| C#CC1=C(F)C(=S)C1C | 102 | ring closure (ring of 4) |
| C#C/C(C=C)=C(\F)C=S | 106 | [1,5] hydrogen shift |


From CC[C@@H](N)[C@@H](C)[C@@H](S)Cl

| product | barrier (kJ/mol) | kind |
|---|---|---|
| CC[C@@H](N)[C@@H](C)C=S.Cl | 167 | loss of hydrogen chloride |
| CC.C[C@H](C=N)[C@@H](S)Cl | 448 | loss of ethane |


From C/C(=C/OC#CNO)NN

| product | barrier (kJ/mol) | kind |
|---|---|---|
| C/C(COC#C[N-]O)=[NH+]\N | 255 | [1,5] hydrogen shift |


From COC(C)(N)S.O[SiH2]P

| product | barrier (kJ/mol) | kind |
|---|---|---|
| C.C[C@@](N)(S)O[Si@H](O)P | 273 |  |